Partners for C1=CC(C2CC2)CC1: lowest computed barriers found (gas phase, electronic energies; relative to the pair in contact; products in contact; closed-shell steps only; from a machine-learned potential)

| partner | products | barrier (kJ/mol) | reaction energy (kJ/mol) |
|---|---|---|---|
| protonated formaldehyde | OC[C@@H]1C[CH+]C[C@@H]1C1CC1 | 6 ± 2 | -16 ± 2 |
| acetylium | CC(=[OH+])[C@@H]1C=CC[C@@H]1C1CC1 | 10 ± 2 | -91 ± 2 |
| methoxide | C1=C[C-](C2CC2)CC1.CO | 25 ± 2 | +16 ± 2 |
| methaniminium | [NH3+]CC1C=C(C2CC2)CC1 | 33 ± 3 | -137 ± 3 |
| hydroxide | C1=CC(C2CC2)C[CH-]1.O | 53 ± 2 | +22 ± 2 |
| ammonium | [NH3+][C@@H]1CCC[C@H]1C1CC1 | 104 ± 3 | -88 ± 3 |
| chloride | [CH2-]C[C@@H](Cl)[C@H]1C=CCC1 | 327 ± 9 | +247 ± 9 |
| bromide | BrCC[CH-]C1C=CCC1 | 351 ± 9 | +279 ± 9 |